Retro-[2+2] cycloaddition, calculated barrier and reaction energy (gas phase, electronic energies; products apart; closed-shell steps only; from a machine-learned potential)

barrier, reaction energy in eV
N#C/C(=C\Br)NC1NCN1 → C=N.N#C/C(=C\Br)NC=N: 2.01 ± 0.04, 0.04 ± 0.03
C=C[C@H]1CO[C@H]1PN → C=C/C=C\PN.C=O: 2.72 ± 0.02, 0.33 ± 0.02
C[C@]1(CS)O[C@](N)(F)[C@H]1O → C/C(=C/O)CS.NC(=O)F: 2.29 ± 0.03, -0.25 ± 0.03
N=CC1(Cl)C=CO1 → C#C.N=CC(=O)Cl: 3.08 ± 0.02, 0.34 ± 0.02
C[C@]12C=CC[C@@]1(OCl)CO2 → C=O.CC1=C(OCl)CC=C1: 2.21 ± 0.09, 0.54 ± 0.03
CC(C)C1(N)CNC1=O → C=C(N)C(C)C.N=C=O: 2.28 ± 0.03, 0.27 ± 0.03
CC#C[C@]1(Cl)C[C@H](C)O1 → C=C(Cl)C#CC.CC=O: 2.46 ± 0.09, 0.36 ± 0.03
CC#C[C@]1(Cl)C[C@H](C)O1 → C=CC.CC#CC(=O)Cl: 2.44 ± 0.03, 0.16 ± 0.03
C=C(C)S[C@H]1NC[C@@H]1C → C=C(C)SC=N.C=CC: 2.89 ± 0.09, 0.47 ± 0.03
CCC1(N)CSN1 → C=S.CCC(=N)N: 2.05 ± 0.02, 0.17 ± 0.02
CC[C@H]1C[C@H](C=O)P1N → C=CCC.N/P=C/C=O: 2.51 ± 0.03, 1.12 ± 0.03
CN1CC(N)(NN)O1 → C=NC.NNC(N)=O: 1.72 ± 0.02, -1.99 ± 0.02